Calculated reactions, lowest barriers found (gas phase, no zero-point energy; reactants and products apart; from a machine-learned potential)

C#CC(F)F.Cl

| product | barrier (kcal/mol) | reaction energy (kcal/mol) |
|---|---|---|
| C=C(Cl)C(F)F | 47.3 ± 0.4 | -34.2 ± 0.4 |
| FC(F)/C=C/Cl | 48.2 ± 0.4 | -34.3 ± 0.4 |
| C#CC(F)Cl.F | 51.8 ± 0.4 | 1.3 ± 0.4 |

C#Cc1ccc(C(F)(F)F)cc1.Cl

| product | barrier (kcal/mol) | reaction energy (kcal/mol) |
|---|---|---|
| C=C(Cl)c1ccc(C(F)(F)F)cc1 | 40.0 ± 0.9 | -29.8 ± 0.9 |
| FC(F)(F)c1ccc(/C=C/Cl)cc1 | 47.8 ± 0.9 | -29.6 ± 0.9 |
| C#CC1=CC=C(C(F)(F)F)C(Cl)C1 | 52.2 ± 0.9 | 13.9 ± 0.9 |
| C#CC1(Cl)C=CC(C(F)(F)F)=CC1 | 53.9 ± 1.0 | 20.4 ± 0.9 |
| C#CC1=CCC(Cl)(C(F)(F)F)C=C1 | 56.1 ± 0.9 | 16.9 ± 0.9 |

C#C[SiH3].Cl

| product | barrier (kcal/mol) | reaction energy (kcal/mol) |
|---|---|---|
| C#C[SiH2]Cl.[H][H] | 39.1 ± 0.3 | -18.4 ± 0.3 |
| C=C([SiH3])Cl | 41.7 ± 0.3 | -23.6 ± 0.3 |
| [SiH3]/C=C/Cl | 44.7 ± 0.3 | -24.2 ± 0.3 |
| C#C.[SiH3]Cl | 45.6 ± 0.3 | -13.8 ± 0.3 |